[1,3] shift of a group: 6 computed examples (gas phase, no zero-point energy; closed-shell steps only)

barrier in eV
- CSC(C)=C=C1CO1 → CS/C(C)=C1/CC1=O: 1.51 ± 0.09
- CC1(C(=C=O)C#N)CC1 → CC1=C(C#N)C(=O)CC1: 1.91 ± 0.03
- BC=C=NC(C)C → BC(C#N)C(C)C: 2.78 ± 0.09
- CC#CC(P)(Cl)SC → CSC(Cl)=C=C(C)P: 2.15 ± 0.02
- C=C1OC(OC)=NC1Br → C=C1C(Br)N1C(=O)OC: 3.07 ± 0.03
- O=C1[C@@H]2C[C@@]1(Cl)C=N2 → O=C1C(Cl)=CN2CC12: 1.36 ± 0.02